Calculated start, saddle point and product (electronic energies, gas phase; ±0.4 kcal/mol)

O=C=C1[C@@H](Br)C[C@H]1S → O=C(Br)C1=CCC1S ([1,3] shift of a group)

Start (Å)
O 2.865 1.535 -0.727
C 1.913 0.976 -0.374
C 0.830 0.341 0.016
C 0.095 -0.878 -0.507
S -0.585 -0.796 -2.180
C -0.895 -0.700 0.680
C -0.162 0.592 1.106
Br -1.238 2.219 0.879
H 0.663 -1.805 -0.479
H -1.168 0.400 -2.026
H -1.930 -0.559 0.387
H -0.825 -1.491 1.424
H 0.203 0.647 2.124

Saddle point (Å), 28.6 kcal/mol above the start
O 2.328 1.824 -0.957
C 1.584 1.195 -0.368
C 0.867 0.172 0.208
C 0.155 -1.007 -0.461
S -0.533 -0.690 -2.093
C -0.818 -0.934 0.765
C -0.039 0.265 1.234
Br -0.719 2.711 0.240
H 0.736 -1.922 -0.530
H -1.078 0.495 -1.759
H -1.840 -0.692 0.480
H -0.814 -1.792 1.435
H -0.062 0.859 2.131

Product (Å), -9.4 kcal/mol from the start
O 1.962 1.548 -1.357
C 1.265 1.585 -0.399
C 0.416 0.509 0.098
C 0.125 -0.863 -0.476
S -0.682 -0.965 -2.082
C -0.748 -1.074 0.804
C -0.320 0.320 1.205
Br 1.171 3.200 0.717
H 0.994 -1.517 -0.537
H -1.680 -0.125 -1.784
H -1.810 -1.190 0.592
H -0.419 -1.876 1.464
H -0.509 0.932 2.074

Bond lengths, start to saddle to product (Å; atoms in order): C7–Br8 1.96, 2.73, 3.28; C2–Br8 3.61, 2.82, 1.97


CCC(C)(N)N → CCC(C)=N.N (loss of ammonia)

Start (Å)
C 0.449 1.848 -0.834
C 0.282 0.356 -1.071
C -0.002 -0.465 0.188
C -1.226 0.054 0.935
N -0.170 -1.858 -0.256
N 1.143 -0.363 1.079
H 1.195 2.024 -0.061
H 0.775 2.344 -1.747
H -0.484 2.314 -0.521
H -0.527 0.177 -1.786
H 1.187 -0.057 -1.521
H -1.072 1.069 1.295
H -1.436 -0.586 1.795
H -2.100 0.040 0.283
H -0.929 -1.923 -0.925
H -0.428 -2.440 0.533
H 0.931 -0.792 1.972
H 1.914 -0.885 0.678

Saddle point (Å), 56.9 kcal/mol above the start
C 0.332 1.946 -0.833
C 0.182 0.449 -1.051
C 0.082 -0.306 0.272
C -1.193 -0.009 1.040
N 0.093 -1.858 -0.149
N 1.305 -0.311 0.981
H 1.157 2.123 -0.145
H 0.540 2.454 -1.773
H -0.574 2.382 -0.413
H -0.693 0.238 -1.676
H 1.068 0.073 -1.567
H -1.150 1.011 1.415
H -1.280 -0.675 1.900
H -2.085 -0.110 0.420
H -0.002 -2.090 -1.135
H -0.534 -2.426 0.410
H 1.123 -0.328 1.981
H 1.129 -1.703 0.361

Product (Å), 7.8 kcal/mol from the start
C 0.319 2.276 -0.815
C 0.429 0.752 -0.773
C 0.308 0.208 0.623
C -1.046 0.297 1.267
N -0.373 -2.649 -0.705
N 1.340 -0.311 1.168
H 1.077 2.734 -0.181
H 0.466 2.638 -1.832
H -0.657 2.621 -0.481
H -0.356 0.307 -1.389
H 1.391 0.437 -1.169
H -1.414 1.323 1.273
H -1.021 -0.073 2.290
H -1.749 -0.304 0.689
H -0.186 -3.079 -1.601
H -0.654 -3.396 -0.082
H 1.116 -0.624 2.113
H 0.512 -2.299 -0.355

Bond lengths, start to saddle to product (Å; atoms in order): C3–N5 1.47, 1.61, 3.22; N6–H18 1.01, 1.53, 2.64; N5–H18 2.48, 1.16, 1.01


C=C(F)C=N → FC1=CNC1 (ring closure (ring of 4))

Start (Å)
C -0.675 -1.237 0.446
C -0.315 0.031 0.587
F -0.700 0.745 1.664
C 0.507 0.828 -0.336
N 0.955 0.322 -1.416
H -0.342 -1.763 -0.435
H -1.281 -1.732 1.186
H 0.686 1.854 -0.015
H 1.499 1.013 -1.927

Saddle point (Å), 53.7 kcal/mol above the start
C -0.367 -1.020 0.219
C -0.308 0.294 0.758
F -0.938 0.689 1.868
C 0.345 1.014 -0.195
N 0.251 0.198 -1.297
H 0.554 -1.558 0.055
H -1.260 -1.633 0.296
H 0.907 1.936 -0.151
H 1.149 0.140 -1.799

Product (Å), 22.9 kcal/mol from the start
C -0.246 -0.885 -0.027
C -0.183 0.338 0.834
F -0.631 0.568 2.060
C 0.276 1.099 -0.162
N 0.219 0.026 -1.138
H 0.457 -1.680 0.208
H -1.238 -1.289 -0.220
H 0.537 2.128 -0.338
H 1.143 -0.245 -1.463

Changing bonds at start, saddle and product (Å; atoms numbered as listed): C1–N5 2.92, 2.04, 1.51